Loss of ketene, calculated (gas phase, no zero-point energy; products apart; closed-shell steps only)

(barrier, reaction energy; kJ/mol)
- C=C(O)N1CC1=C=C=O → C=C=O.O=C=CC1=NC1: 84 ± 3, -2 ± 3
- C#COC(N)=C=C(Cl)CC → C=C=O.CCC(Cl)=C=C=N: 102 ± 3, -74 ± 3
- C#COC(C)=C=C → C=C=C=C.C=C=O: 163 ± 2, -39 ± 1
- C=C(O)OCN → C=C=O.NCO: 191 ± 2, 63 ± 2
- C=COC(/C=C/Br)CC → C=C=O.CC/C=C/CBr: 207 ± 3, 13 ± 3
- C=C=C(C(=C)O)C(C)(C)Br → C=C=O.CC#CC(C)(C)Br: 218 ± 3, 69 ± 3
- CC(=O)SC(C)(C)F → C=C=O.CC(C)(F)S: 254 ± 2, 133 ± 2
- CC(=O)C/C(C)=C\CF → C=C(C)CCF.C=C=O: 284 ± 9, 117 ± 3